Calculated relative energies of isomers, kcal/mol (gas phase, electronic energies; best shapes found; ±0.6 kcal/mol)

| isomer | energy |
|---|---|
| CC(C#CC=N)CN | 0 |
| C[C@@H]1C(=C=CN)[C@H]1N | 20 |
| NC=C=C1CC1CN | 21 |

---

| isomer | energy |
|---|---|
| CCC(Br)CC[SiH2]OC | 0 |
| CCC(Br)(CC[SiH3])OC | 34 |
| CC[C@@H](OC)[C@H](Br)C[SiH3] | 38 |